Computed reactions and barriers (gas phase, no zero-point energy; products apart; closed-shell steps only)

reactant: C[CH:1]1N=C/[C:2]1=C/N
product: C/[CH:1]=N/C=[C:2]=CN
bonds: broken C1–C2
barrier: 39.1 ± 0.5 kcal/mol
reaction energy: +9.4 ± 0.5 kcal/mol

reactant: CC1N=C/[C:1]1=C/[NH2:2]
product: C[C@H]1N=C[C@@H:1]1C=[NH:2]
bonds: broken N2–H3; formed C1–H3
barrier: 65.5 ± 0.5 kcal/mol
reaction energy: +0.7 ± 0.5 kcal/mol

reactant: CC1/C(=C\[NH2:2])C=[N:1]1
product: CC1C(C=[NH:2])=C[NH:1]1
bonds: broken N2–H3; formed N1–H3
barrier: 78.4 ± 0.5 kcal/mol
reaction energy: +2.4 ± 0.5 kcal/mol

reactant: C[CH:1]1N=C/C1=[CH:2]/N
product: C[C:1]1=NC=C1[CH2:2]N
bonds: broken C1–H3; formed C2–H3
barrier: 89.6 ± 0.5 kcal/mol
reaction energy: +34.0 ± 0.5 kcal/mol

reactant: C1=N[CH:2]([CH3:1])/C1=C\[NH2:3]
product: C1=C(C=[NH:3])[CH:2]=N1.[CH4:1]
bonds: broken C1–C2, N3–H4; formed C1–H4
barrier: 93.8 ± 0.5 kcal/mol
reaction energy: +56.4 ± 0.5 kcal/mol


reactant: CCC1=C[P:1](CC)[CH:2]1C
product: CCC(/C=[P:1]/CC)=[CH:2]\C
bonds: broken P1–C2
barrier: 26.4 ± 0.6 kcal/mol
reaction energy: +2.6 ± 0.6 kcal/mol

reactant: CCC1=C[P:1]([CH2:2]C)[CH:3]1C
product: CCC1=C[P:1]=[C:3]1C.C[CH3:2]
bonds: broken P1–C2, C3–H4; formed C2–H4
barrier: 82.8 ± 0.7 kcal/mol
reaction energy: +46.1 ± 0.6 kcal/mol

reactant: CC[C:1]1=[CH:2][P:3](CC)[CH:4]1C
product: CC/[P:3]=[CH:4]/C.CC[C:1]#[CH:2]
bonds: broken C1–C4, C2–P3
barrier: 83.7 ± 2.1 kcal/mol
reaction energy: +44.4 ± 0.6 kcal/mol

reactant: CC[C:1]1=[CH:2]P(C[CH3:3])C1C
product: CC[C@:1]12[C@@H](C)P(C[CH2:3]1)[CH2:2]2
bonds: broken C3–H4; formed C1–C3, C2–H4
barrier: 89.9 ± 0.6 kcal/mol
reaction energy: -15.1 ± 0.6 kcal/mol


reactant: CC1=N[CH2:1]C(C)C1=[C:2]=O
product: CC1=C([CH:2]=O)C(C)[CH:1]=N1
bonds: broken C1–H3; formed C2–H3
barrier: 71.2 ± 0.7 kcal/mol
reaction energy: -3.2 ± 0.6 kcal/mol

reactant: CC1C[N:2]=C([CH3:1])C1=C=O
product: CC1C[NH:2]C(=[CH2:1])C1=C=O
bonds: broken C1–H3; formed N2–H3
barrier: 71.2 ± 0.7 kcal/mol
reaction energy: +10.5 ± 0.6 kcal/mol

reactant: CC1=N[CH2:1]C(C)[C:2]1=[C:3]=O
product: CC1=[CH:2]C(C)[CH:1]=N1.[O+]#[C-:3]
bonds: broken C1–H4, C2–C3; formed C2–H4
barrier: 80.7 ± 0.7 kcal/mol
reaction energy: +3.2 ± 0.6 kcal/mol

reactant: CC1=N[CH2:1][CH:2](C)[C:3]1=C=O
product: CC(/N=[CH:1]\[CH2:2]C)=[C:3]=C=O
bonds: broken C1–H4, C2–C3; formed C2–H4
barrier: 88.8 ± 0.7 kcal/mol
reaction energy: +31.6 ± 0.6 kcal/mol


reactant: C[C@H:1]([Cl:2])[C@@:3](CF)([CH3:4])[OH:5]
product: C[CH:1]([C:3](CF)=[O:5])[CH3:4].[ClH:2]
bonds: broken C1–Cl2, C3–C4, O5–H6; formed C1–C4, Cl2–H6
barrier: 58.0 ± 0.6 kcal/mol
reaction energy: +10.5 ± 0.6 kcal/mol

reactant: C[C@](O)(CF)[C@H:2]([CH3:1])[Cl:3]
product: CC(O)(CF)[CH:2]=[CH2:1].[ClH:3]
bonds: broken C1–H4, C2–Cl3; formed Cl3–H4
barrier: 58.3 ± 0.6 kcal/mol
reaction energy: +21.8 ± 0.6 kcal/mol

reactant: C[C@H](Cl)[C@@:1](CF)([CH3:2])[OH:3]
product: CC(Cl)[C:1](CF)=[CH2:2].[OH2:3]
bonds: broken C1–O3, C2–H4; formed O3–H4
barrier: 73.9 ± 0.6 kcal/mol
reaction energy: +18.1 ± 0.6 kcal/mol

reactant: C[C@H:1](Cl)[C@:2](C)(CF)[OH:3]
product: C/[C:1](Cl)=[C:2](/C)CF.[OH2:3]
bonds: broken C1–H4, C2–O3; formed O3–H4
barrier: 75.4 ± 0.6 kcal/mol
reaction energy: +16.8 ± 0.6 kcal/mol

reactant: C[C@H](Cl)[C@@:1](C)([OH:2])[CH2:3]F
product: CC(Cl)/[C:1](C)=[CH:3]/F.[OH2:2]
bonds: broken C1–O2, C3–H4; formed O2–H4
barrier: 78.6 ± 0.6 kcal/mol
reaction energy: +15.4 ± 0.6 kcal/mol

reactant: C[C@H:1](Cl)[C@:2](C)(CF)[OH:3]
product: C[C:2](CF)=[O:3].C[CH2:1]Cl
bonds: broken C1–C2, O3–H4; formed C1–H4
barrier: 90.4 ± 0.6 kcal/mol
reaction energy: +15.3 ± 0.6 kcal/mol


reactant: FCC[C:1]1([Cl:2])CC[CH2:3]1
product: FCC[C:1]1=[CH:3]CC1.[ClH:2]
bonds: broken C1–Cl2, C3–H4; formed Cl2–H4
barrier: 53.5 ± 0.6 kcal/mol
reaction energy: +23.3 ± 0.6 kcal/mol

reactant: FC[CH2:1][C:2]1([Cl:3])CCC1
product: FC[CH:1]=[C:2]1CCC1.[ClH:3]
bonds: broken C1–H4, C2–Cl3; formed Cl3–H4
barrier: 54.0 ± 0.6 kcal/mol
reaction energy: +22.2 ± 0.6 kcal/mol

reactant: ClC1([CH2:3][CH2:2][F:1])CCC1
product: ClC1([CH:3]=[CH2:2])CCC1.[FH:1]
bonds: broken F1–C2, C3–H4; formed F1–H4
barrier: 62.0 ± 0.6 kcal/mol
reaction energy: +13.7 ± 0.6 kcal/mol

reactant: FCC[C:1]1(Cl)[CH2:2][CH2:3][CH2:4]1
product: FCC[C:1](Cl)=[CH2:4].[CH2:2]=[CH2:3]
bonds: broken C1–C2, C3–C4
barrier: 66.4 ± 2.1 kcal/mol
reaction energy: +24.4 ± 0.6 kcal/mol


reactant: BC1=C[CH2:1]C[C@H](F)[C@@:2]1(F)[Cl:3]
product: BC1=[C:2](F)C(F)C[CH:1]=C1.[ClH:3]
bonds: broken C1–H4, C2–Cl3; formed Cl3–H4
barrier: 42.2 ± 0.7 kcal/mol
reaction energy: +18.4 ± 0.7 kcal/mol

reactant: BC1=CCC[C@H:1](F)[C@@:2]1(F)[Cl:3]
product: BC1=CCC[C:1](F)=[C:2]1F.[ClH:3]
bonds: broken C1–H4, C2–Cl3; formed Cl3–H4
barrier: 53.4 ± 0.7 kcal/mol
reaction energy: +21.0 ± 0.7 kcal/mol

reactant: BC1=C[CH2:1]C[C@H](F)[C@:2]1(Cl)[F:3]
product: BC1=[C:2](Cl)C(F)C[CH:1]=C1.[FH:3]
bonds: broken C1–H4, C2–F3; formed F3–H4
barrier: 60.2 ± 0.7 kcal/mol
reaction energy: +15.8 ± 0.7 kcal/mol

reactant: BC1=[CH:1]CC[C@H](F)[C@:2]1(Cl)[F:3]
product: BC1=[C:2](Cl)[C@@H](F)CC[C@H:1]1[F:3]
bonds: broken C2–F3; formed C1–F3
barrier: 63.0 ± 0.7 kcal/mol
reaction energy: +4.2 ± 0.7 kcal/mol


reactant: C[C:1](C)([CH3:2])[O:3]C=[NH:4]
product: C(=[O:3])[NH2:4].C[C:1](C)=[CH2:2]
bonds: broken C1–O3, C2–H5; formed N4–H5
barrier: 43.9 ± 0.5 kcal/mol
reaction energy: +4.8 ± 0.5 kcal/mol

reactant: C[C:1](C)(C)[O:2]C=[NH:3]
product: C[C:1](C)(C)[NH:3]C=[O:2]
bonds: broken C1–O2; formed C1–N3
barrier: 55.6 ± 0.5 kcal/mol
reaction energy: -15.5 ± 0.5 kcal/mol

reactant: CC(C)(C)[O:1][CH:2]=N
product: CC(C)(C)[OH:1].[NH+]#[C-:2]
bonds: broken O1–C2, C2–H3; formed O1–H3
barrier: 77.2 ± 0.5 kcal/mol
reaction energy: +26.4 ± 0.5 kcal/mol

reactant: CC(C)(C)O[CH:1]=[NH:2]
product: CC(C)(C)O[C:1]#[N:2].[H:3][H:4]
bonds: broken C1–H3, N2–H4; formed H3–H4
barrier: 103.9 ± 0.5 kcal/mol
reaction energy: +30.4 ± 0.5 kcal/mol


reactant: C[C@H](N)[C@@:2]1([B:3](C)C)NOC1=[CH2:1]
product: CC(N)[C:2]1=C([CH2:1][B:3](C)C)ON1
bonds: broken C2–B3; formed C1–B3
barrier: 13.2 ± 0.8 kcal/mol
reaction energy: +3.5 ± 0.8 kcal/mol

reactant: C[C@H](N)[C@:4]1([B:5](C)C)C(=[CH2:1])[O:2][NH:3]1
product: CC(N)[C:4](C([CH2:1][B:5](C)C)=[O:2])=[NH:3]
bonds: broken O2–N3, C4–B5; formed C1–B5
barrier: 28.8 ± 2.1 kcal/mol
reaction energy: -60.9 ± 0.8 kcal/mol

reactant: CB(C)[C@]1([C@H](C)N)N[O:3][C:2]1=[CH2:1]
product: CB(C)[C@@](N[OH:3])([C@H](C)N)[C:2]#[CH:1]
bonds: broken C1–H4, C2–O3; formed O3–H4
barrier: 91.0 ± 0.8 kcal/mol
reaction energy: +17.4 ± 0.8 kcal/mol